Lowest calculated barriers found (gas phase, no zero-point energy; products apart, ions in contact; closed-shell steps only; machine-learned potential)

Reactant: C=CC(NC(=C)P)C(C)C
Product: C=CC(/N=C(/C)P)C(C)C
Barrier: 251 ± 3 kJ/mol
Reaction energy: -17 ± 3 kJ/mol

Reactant: C=CC(NC(=C)P)C(C)C
Product: C=C(P)N/C=C\C.C=CC
Barrier: 265 ± 3 kJ/mol
Reaction energy: +86 ± 3 kJ/mol

Reactant: C=CC(NC(=C)P)C(C)C
Product: C=C/C=N/C(=C)P.CCC
Barrier: 423 ± 3 kJ/mol
Reaction energy: +73 ± 3 kJ/mol

* * *

Reactant: C=CC(N)=C=C(C)S
Product: C/C=C(/N)C1=C(C)S1
Barrier: 136 ± 2 kJ/mol
Reaction energy: +41 ± 2 kJ/mol

Reactant: C=CC(N)=C=C(C)S
Product: C=C/C(N)=C/C(C)=S
Barrier: 155 ± 2 kJ/mol
Reaction energy: -123 ± 2 kJ/mol

Reactant: C=CC(N)=C=C(C)S
Product: C=CC(=N)C#CC.S
Barrier: 158 ± 2 kJ/mol
Reaction energy: +67 ± 2 kJ/mol

Reactant: C=CC(N)=C=C(C)S
Product: C=C(S)C1=C(N)C1C
Barrier: 244 ± 3 kJ/mol
Reaction energy: +61 ± 2 kJ/mol

Reactant: C=CC(N)=C=C(C)S
Product: C=C/C(N)=C\C(=C)S
Barrier: 265 ± 2 kJ/mol
Reaction energy: -57 ± 2 kJ/mol

* * *

Reactant: CNC(=O)SN
Product: C/N=C(/O)SN
Barrier: 206 ± 2 kJ/mol
Reaction energy: +74 ± 2 kJ/mol

Reactant: CNC(=O)SN
Product: CNC1(O)NS1
Barrier: 258 ± 2 kJ/mol
Reaction energy: +148 ± 2 kJ/mol

Reactant: CNC(=O)SN
Product: C[NH2+]C(=O)N[S-]
Barrier: 279 ± 2 kJ/mol
Reaction energy: +101 ± 2 kJ/mol

Reactant: CNC(=O)SN
Product: COC(=N)SN
Barrier: 318 ± 2 kJ/mol
Reaction energy: +79 ± 2 kJ/mol

* * *

Reactant: CN=C=C(CN)C(C)=N
Product: C=N.CNC#CC(C)=N
Barrier: 234 ± 3 kJ/mol
Reaction energy: +165 ± 3 kJ/mol

Reactant: CN=C=C(CN)C(C)=N
Product: CC(=N)C1=[C-][NH+](C)NC1
Barrier: 275 ± 3 kJ/mol
Reaction energy: +227 ± 3 kJ/mol

Reactant: CN=C=C(CN)C(C)=N
Product: C=C(N)C(=C=NC)CN
Barrier: 282 ± 3 kJ/mol
Reaction energy: +25 ± 3 kJ/mol

Reactant: CN=C=C(CN)C(C)=N
Product: C=N.CN=C=CC(C)=N
Barrier: 335 ± 3 kJ/mol
Reaction energy: +101 ± 3 kJ/mol

Reactant: CN=C=C(CN)C(C)=N
Product: C/N=C1\NC\C1=C(\C)N
Barrier: 340 ± 3 kJ/mol
Reaction energy: -20 ± 3 kJ/mol

Reactant: CN=C=C(CN)C(C)=N
Product: C.CN=C=C(C#N)CN
Barrier: 435 ± 3 kJ/mol
Reaction energy: +35 ± 3 kJ/mol

* * *

Reactant: CC(N)[SiH2]CC#N
Product: C=C=N[SiH2]C(C)N
Barrier: 233 ± 2 kJ/mol
Reaction energy: +52 ± 2 kJ/mol

Reactant: CC(N)[SiH2]CC#N
Product: CC1NC(=N)C[SiH2]1
Barrier: 270 ± 2 kJ/mol
Reaction energy: -12 ± 2 kJ/mol

Reactant: CC(N)[SiH2]CC#N
Product: CC[SiH](N)CC#N
Barrier: 273 ± 2 kJ/mol
Reaction energy: -137 ± 2 kJ/mol

Reactant: CC(N)[SiH2]CC#N
Product: C=C[SiH2]CC#N.N
Barrier: 298 ± 2 kJ/mol
Reaction energy: +60 ± 2 kJ/mol

Reactant: CC(N)[SiH2]CC#N
Product: C=C=N.CC(N)=[SiH2]
Barrier: 327 ± 2 kJ/mol
Reaction energy: +302 ± 2 kJ/mol

Reactant: CC(N)[SiH2]CC#N
Product: CC(N)[SiH2]C=C=N
Barrier: 373 ± 2 kJ/mol
Reaction energy: +94 ± 2 kJ/mol

Reactant: CC(N)[SiH2]CC#N
Product: [C-]#[N+][Si@H](C)[C@@H](C)N
Barrier: 391 ± 2 kJ/mol
Reaction energy: -47 ± 2 kJ/mol

* * *

Reactant: C[C@](N)(C(=O)Cl)[C@H](N)[SiH3]
Product: C[C@](N)(C=O)[C@H](N)[SiH2]Cl
Barrier: 160 ± 3 kJ/mol
Reaction energy: -125 ± 3 kJ/mol

Reactant: C[C@](N)(C(=O)Cl)[C@H](N)[SiH3]
Product: C[C@]1(N)[C@H](Cl)O[SiH2][C@H]1N
Barrier: 207 ± 3 kJ/mol
Reaction energy: -119 ± 3 kJ/mol

Reactant: C[C@](N)(C(=O)Cl)[C@H](N)[SiH3]
Product: C[C@@]1(N)[C@@H]([SiH3])N[C@]1(O)Cl
Barrier: 227 ± 3 kJ/mol
Reaction energy: +60 ± 3 kJ/mol

Reactant: C[C@](N)(C(=O)Cl)[C@H](N)[SiH3]
Product: C[C@]1([C@H](N)[SiH3])N[C@]1(O)Cl
Barrier: 278 ± 3 kJ/mol
Reaction energy: +114 ± 3 kJ/mol

Reactant: C[C@](N)(C(=O)Cl)[C@H](N)[SiH3]
Product: CC(=N)C(=O)Cl.NC[SiH3]
Barrier: 390 ± 3 kJ/mol
Reaction energy: +88 ± 3 kJ/mol

* * *

Reactant: CCC(CN)(CS)CNC
Product: C=S.CCC(CN)CNC
Barrier: 322 ± 3 kJ/mol
Reaction energy: +120 ± 3 kJ/mol

Reactant: CCC(CN)(CS)CNC
Product: CC/C(=C/S)CN.[CH2-][NH2+]C
Barrier: 343 ± 3 kJ/mol
Reaction energy: +352 ± 3 kJ/mol

Reactant: CCC(CN)(CS)CNC
Product: C=N.CCC(C)(CN)CS
Barrier: 373 ± 9 kJ/mol
Reaction energy: +62 ± 3 kJ/mol

Reactant: CCC(CN)(CS)CNC
Product: C=N.CCC(CS)CNC
Barrier: 436 ± 3 kJ/mol
Reaction energy: +99 ± 3 kJ/mol

Reactant: CCC(CN)(CS)CNC
Product: C=NC.CCC(CN)CS
Barrier: 442 ± 3 kJ/mol
Reaction energy: +83 ± 3 kJ/mol

* * *

Reactant: OC[N+]#CCC(F)F
Product: [OH2+]CN=C=CC(F)F
Barrier: 201 ± 2 kJ/mol
Reaction energy: +159 ± 2 kJ/mol

Reactant: OC[N+]#CCC(F)F
Product: F.OC[N+]#C/C=C/F
Barrier: 261 ± 2 kJ/mol
Reaction energy: +43 ± 2 kJ/mol